Calculated reaction path (electronic energies, gas phase; from a machine-learned potential, ±3 kJ/mol)

CC1(C)ONCC(F)O1 → CC1(C)OC=CNO1.F (loss of hydrogen fluoride)

Reactant (Å):
C -1.34 1.19 1.26
C -0.31 0.55 0.36
C 0.98 1.35 0.31
O -0.94 0.47 -0.91
N -0.20 -0.30 -1.86
C -0.11 -1.65 -1.34
C 0.48 -1.69 0.05
F 1.85 -1.47 -0.06
O -0.09 -0.76 0.89
H -1.54 2.20 0.93
H -0.96 1.21 2.28
H -2.26 0.61 1.22
H 1.74 0.88 -0.31
H 1.39 1.42 1.32
H 0.76 2.35 -0.06
H 0.73 0.11 -1.91
H 0.50 -2.24 -2.02
H -1.12 -2.06 -1.32
H 0.36 -2.66 0.53

Transition state (Å), 224 kJ/mol above it:
C -1.25 1.31 1.39
C -0.39 0.60 0.37
C 0.99 1.19 0.18
O -1.16 0.47 -0.78
N -0.49 -0.27 -1.82
C -0.13 -1.57 -1.32
C -0.04 -1.71 0.10
F 2.14 -1.69 -0.42
O -0.17 -0.77 0.94
H -1.37 2.34 1.08
H -0.77 1.27 2.36
H -2.22 0.83 1.44
H 1.66 0.50 -0.32
H 1.42 1.41 1.16
H 0.89 2.13 -0.37
H 0.35 0.27 -2.03
H 1.06 -1.74 -1.34
H -0.67 -2.39 -1.79
H 0.09 -2.69 0.54

Product (Å), at 47 kJ/mol:
C -1.29 1.40 1.41
C -0.50 0.55 0.45
C 0.89 1.09 0.19
O -1.28 0.50 -0.74
N -0.72 -0.31 -1.75
C -0.27 -1.53 -1.21
C -0.21 -1.73 0.11
F 2.77 -1.70 -1.04
O -0.42 -0.75 1.02
H -1.34 2.43 1.05
H -0.82 1.38 2.38
H -2.30 1.00 1.49
H 1.48 0.44 -0.46
H 1.42 1.18 1.13
H 0.82 2.08 -0.27
H 0.01 0.22 -2.21
H 1.86 -1.73 -0.83
H -0.12 -2.34 -1.92
H -0.04 -2.70 0.56

Bond lengths, start to saddle to product (Å; atoms in order): C6–H17 1.09, 1.20, 2.18; C7–F8 1.40, 2.24, 3.19; F8–H17 2.50, 1.41, 0.93